Computed reactions, easiest found (gas phase, no zero-point energy; products apart; closed-shell steps only; machine-learned potential)

**C=C=C=NC(C)C=C**

| product | reaction energy (eV) | barrier (eV) |
|---|---|---|
| C=C(C#N)C/C=C/C | -2.01 ± 0.02 | 0.65 ± 0.02 |
| C=CC#N.C=CC=C | -0.93 ± 0.02 | 1.33 ± 0.03 |
| C=C=CC.C=CC#N | -0.37 ± 0.02 | 1.81 ± 0.02 |
| C[C@@H]1[C@H]2CCC#CN12 | 1.34 ± 0.03 | 1.93 ± 0.03 |
| C=C=C1CCC(C)=N1 | -1.52 ± 0.02 | 2.63 ± 0.02 |
| C#C.C=C=C/N=C/C | 1.27 ± 0.02 | 2.90 ± 0.02 |

* * *

**Cl[C@@H]1CO[C@H]1Br**

| product | reaction energy (eV) | barrier (eV) |
|---|---|---|
| Cl[C@H]1OC[C@@H]1Br | -0.02 ± 0.02 | 1.97 ± 0.02 |
| Br.ClC1=COC1 | 1.24 ± 0.02 | 2.11 ± 0.02 |
| C=CCl.O=CBr | 0.09 ± 0.02 | 2.65 ± 0.02 |
| O=CC(Cl)CBr | -0.76 ± 0.02 | 2.69 ± 0.02 |
| C=O.Cl/C=C/Br | 0.65 ± 0.02 | 2.86 ± 0.09 |
| BrC1C=CO1.Cl | 1.05 ± 0.02 | 3.11 ± 0.02 |
| BrC1=CCO1.Cl | 1.05 ± 0.02 | 3.25 ± 0.02 |
| Cl[C@H]1C[C@H](Br)O1 | -0.16 ± 0.02 | 3.39 ± 0.02 |
| Cl[C-]1C[OH+]C1Br | 3.62 ± 0.02 | 3.81 ± 0.02 |

* * *

**O=C1OCC1CF**

| product | reaction energy (eV) | barrier (eV) |
|---|---|---|
| C=CCF.O=C=O | -0.57 ± 0.02 | 1.82 ± 0.02 |
| C=O.O=C=CCF | 1.52 ± 0.02 | 2.56 ± 0.02 |
| C=C1COC1=O.F | 0.60 ± 0.02 | 2.78 ± 0.02 |
| C=CCOC(=O)F | -0.26 ± 0.02 | 2.81 ± 0.02 |
| O=C=C(CO)CF | 0.68 ± 0.02 | 3.54 ± 0.02 |
| O=C1CC(F)CO1 | -0.75 ± 0.02 | 3.66 ± 0.02 |
| OC1=C(CF)CO1 | 1.33 ± 0.02 | 3.90 ± 0.02 |

* * *

**C=C(C)N(C)CCSC**

| product | reaction energy (eV) | barrier (eV) |
|---|---|---|
| C=CSC.CN=C(C)C | 0.57 ± 0.03 | 2.48 ± 0.03 |
| C=C(C)NC.C=CSC | 0.68 ± 0.03 | 2.89 ± 0.03 |
| C=C([CH2-])[NH+](C)CCSC | 2.32 ± 0.03 | 3.27 ± 0.03 |

* * *

**CO/C(CC(=N)OS)=N\N**

| product | reaction energy (eV) | barrier (eV) |
|---|---|---|
| CO/C(CC#N)=N\N.O=[SH2] | 1.11 ± 0.03 | 1.43 ± 0.03 |
| C[NH2+]/N=C(\[O-])CC(=N)OS | -0.41 ± 0.03 | 2.23 ± 0.09 |
| C=O.N=C(C/C=N/N)OS | 0.73 ± 0.03 | 3.87 ± 0.03 |
| COC1CC(=N)OSN1N | 0.01 ± 0.03 | 3.98 ± 0.03 |

* * *

**CCC#CC1(C)CN1OC**

| product | reaction energy (eV) | barrier (eV) |
|---|---|---|
| C=C(C#CCC)CNOC | -0.35 ± 0.03 | 2.24 ± 0.03 |
| CC=C=C=C(C)CNOC | -0.02 ± 0.03 | 2.79 ± 0.03 |
| CCC(C)=C=C(C)CN=O | -0.73 ± 0.03 | 2.87 ± 0.09 |